Addition, calculated (gas phase, no zero-point energy; relative to separate molecules; closed-shell steps only)

(barrier, reaction energy; eV)
- CC1=C(P)C1C.[O-]c1n[s+]oc1F → C[C@@H]1C(=P)[C@@]1(C)N1SO[C@@H](F)C1=O: 0.28 ± 0.04, -2.15 ± 0.04
- C=C(O)NCl.CNCOC=O → CNCOC(O)CC(=O)NCl: 0.74 ± 0.03, -0.92 ± 0.03
- C=CSCCC.O=C1PCC1Cl → CCCS[C@@H](C)OC1=PC[C@@H]1Cl: 0.93 ± 0.04, -0.73 ± 0.04
- CCNC#CF.CSPSC → CCN/C=C(/F)P(SC)SC: 1.12 ± 0.09, -2.67 ± 0.03
- CC1(O)CN1O.CNC(=O)C=O → CN[C@@](O)(C=O)ON1C[C@]1(C)O: 1.15 ± 0.04, 0.13 ± 0.04
- Cc1oc(=S)osoc1Br.N=C(F)CF → CC1=C(Br)OSOC(S)(/N=C(/F)CF)O1: 1.18 ± 0.05, -0.47 ± 0.05
- C=C1CCN1Cl.N=CC(N)S → C[C@@]1(S[C@@H](N)C=N)CCN1Cl: 1.20 ± 0.03, -0.98 ± 0.03
- C=C=CC(O)=S.ClC1C=CN1 → OC(=S)/C=C\C[C@@H]1C=N[C@@H]1Cl: 1.26 ± 0.03, -1.88 ± 0.03
- CC1C(N)=C1P.N=CCC(F)F → C[C@@H]1C(=P)[C@@]1(N)NCCC(F)F: 1.28 ± 0.04, -0.99 ± 0.04
- CCCC(=O)Cl.CSC(=S)CCl → CCCC(O)(Cl)S/C(=C/Cl)SC: 1.37 ± 0.04, 0.16 ± 0.04
- C=C(N)[SiH3].C=CCPC → CPCC(C)CC(=N)[SiH3]: 1.37 ± 0.03, -0.99 ± 0.03
- CC#CC.C[C@@H]1O[C@@H]1C=N → C=C=C(C)[C@@H](N)[C@H]1O[C@H]1C: 1.41 ± 0.03, -0.69 ± 0.03
- C=CC(O)Cl.CNNC(C)=S → C=C(NNC)SCCC(O)Cl: 1.50 ± 0.03, -0.20 ± 0.03
- C=C1CN1.C[C@@H]1[C@H](Cl)N1S → C[C@@H]1[C@H](Cl)N1S[C@]1(C)CN1: 1.54 ± 0.03, -1.66 ± 0.03
- C=C=CC(O)=S.ClC1C=CN1 → C=C[C@@H](C(O)=S)[C@@H]1C=C(Cl)N1: 1.62 ± 0.03, -1.55 ± 0.03
- C=C(N)[SiH3].C=CCPC → CPCCCCC(=N)[SiH3]: 1.69 ± 0.03, -0.95 ± 0.03
- C=C1CCN1Cl.N=CC(N)S → N/C(S)=C\NCC1CCN1Cl: 1.74 ± 0.03, -0.86 ± 0.03
- C=C=C=C(F)Cl.F/C(Cl)=N/CBr → C=C=C[C@@](F)(Cl)[C@@](F)(Cl)/N=C\Br: 1.75 ± 0.04, -1.36 ± 0.04
- C/N=N/C(C)F.C=C(O)/N=C\Cl → C/N=N/C(C)(F)C/C(O)=N\CCl: 2.03 ± 0.04, -1.44 ± 0.04
- Cc1oc(=S)osoc1Br.N=C(F)CF → CC1=C(Br)OSOC(SN/C(F)=C\F)O1: 2.13 ± 0.05, 0.23 ± 0.05
- B/C=N/C(C)N.C=CC[SiH3] → B/C=N/[C@@H](C)N[C@@H](C)C[SiH3]: 2.42 ± 0.03, -0.75 ± 0.03
- C=C/N=N/N.CC1(F)CN1O → C/C=N\N(N)[C@@H]1N(O)[C@]1(C)F: 2.54 ± 0.03, 0.01 ± 0.03
- CC1C(N)=C1P.N=CCC(F)F → C[C@@H]1C(N)=C1P[C@H](N)CC(F)F: 2.88 ± 0.04, -0.96 ± 0.04
- C=C1CSNO1.O[C@@H]1P[C@]1(O)F → C[C@]1([C@@]2(O)P[C@]2(O)F)CSNO1: 3.00 ± 0.04, -1.40 ± 0.04
- C=C(S)COC.ClCC=C1NN1 → COCC(S)CN1N/C1=C\CCl: 3.00 ± 0.04, -0.87 ± 0.04